Loss of formaldehyde, calculated barrier and reaction energy (gas phase, electronic energies; products apart; closed-shell steps only; ±0.7 kcal/mol)

(barrier, reaction energy; kcal/mol)
CO/C(CC(F)(F)F)=N\CB(O)O → C=O.OB(O)C/N=C/CC(F)(F)F: 86.8, +16.6
CO/C(C)=N\CC1CCC1 → C/C=N/CC1CCC1.C=O: 81.4, +19.5
CO/C(CN)=N/CC#N → C=O.N#CCN[C]CN: 90.2, +55.5
C/N=C(/CCCO)OC → C/N=C/CCCO.C=O: 82.2, +17.7
CO/C(CNC(C)=O)=N/CS → C=O.CC(=O)NC[C]NCS: 86.8, +57.2
CO/C(C)=N\CCCl → C/C=N/CCCl.C=O: 80.6, +18.8
CO/C(C)=N/CC(C)(C)C → C=O.C[C]NCC(C)(C)C: 86.6, +58.2
CC(C#CNN)CO → C=O.CC=C=CNN: 45.3, +16.2
CO/C(C)=N/CCCO → C=O.C[C]NCCCO: 91.1, +60.7
C=C(NC)NCO → C=C(N)NC.C=O: 44.5, +17.9
COC/C(=N\CC(=O)OC)OC → C=C(NCC(=O)OC)OC.C=O: 66.1, +16.0
CO/C(CS(C)=O)=N/CCC(C)=O → C=O.CC(=O)CCN[C]CS(C)=O: 86.8, +59.9
CO/C(CO)=N/CCN → C=O.CO/C=N/CCN: 101.4, +24.8
CN1C=CCN1CO → C=O.C[N+]1=CCC[N-]1: 41.9, +30.1
CO/C(C)=N/CCCO → C=O.CC/N=C(\C)OC: 96.9, +21.6
CN1C=CCN1CO → C=O.CN1C=CCN1: 79.5, +22.4
COC/N=C(\CSC)OC → C=NC(CSC)OC.C=O: 54.1, +23.3
COC(=O)C/N=C(/CC1CC1)OC → C=O.COC(=O)C/N=C/CC1CC1: 87.0, +20.9
COC/N=C(/C[Si](C)(C)C)OC → C/N=C(/C[Si](C)(C)C)OC.C=O: 79.7, +12.3
COC/N=C(/C)OC → C=NC(C)OC.C=O: 54.9, +20.8
C=C(C)C/C(=N/CBr)OC → C=C(C)C/C=N/CBr.C=O: 83.9, +21.8
CC#C[C@@H](OC)[C@H](C)N → C=O.CC=C=CC(C)N: 50.1, +13.1
CO/C(C)=N\CC(F)F → C/C=N/CC(F)F.C=O: 84.4, +20.0
CO/C(CCCO)=N/CCO → C=O.CC/C(=N\CCO)OC: 99.5, +18.7
CO/C(CCCO)=N\CS(C)=O → C=O.CC/C(=N/CS(C)=O)OC: 97.5, +20.5